Calculated reaction energies (gas phase, no zero-point energy; products apart; machine-learned potential)

# CS(=O)C1C=CC1

| product | reaction energy (kJ/mol) |
|---|---|
| CSOC1C=CC1 | 14 ± 2 |
| C=C/C=C\S(C)=O | -33 ± 2 |
| C1=CCC1.C=S=O | 76 ± 2 |
| [CH2-][S+](O)C1C=CC1 | 117 ± 2 |
| C[S+](O)[C-]1C=CC1 | 116 ± 2 |
| CS[C@H]1C[C@H]1C=O | -108 ± 2 |

# SC1C=CC1

| product | reaction energy (kJ/mol) |
|---|---|
| C=C/C=C/S | -50 ± 2 |
| C1C[C@@H]2S[C@H]12 | -18 ± 2 |
| C/C=C\C=S | -59 ± 1 |
| C1=CC=C1.S | 240 ± 1 |

# Fc1ccc(C2C=CC2)cc1

| product | reaction energy (kJ/mol) |
|---|---|
| C=C/C=C/c1ccc(F)cc1 | -61 ± 3 |